Lowest calculated barriers found (gas phase, electronic energies; reactants and products apart; closed-shell steps only; from a machine-learned potential)

Reactions of O=C(C=C1C=CC(=[N+]([O-])[O-])C=C1)C[N+](=O)[O-]

| product | barrier (kJ/mol) | reaction energy (kJ/mol) |
|---|---|---|
| O=NOCC(=O)C=C1C=CC(=[N+]([O-])[O-])C=C1 | 244 ± 10 | 20 ± 5 |
| O=C(C=C1C=CC(=[N+]([O-])[O-])C=C1)/C=[N+](/[O-])O | 278 ± 5 | 56 ± 5 |

* * *

Reactions of C#CCP[SiH-]/[NH+]=C1\NC1(C)F

| product | barrier (kJ/mol) | reaction energy (kJ/mol) |
|---|---|---|
| C#CC[PH]1=[SiH]NC12NC2(C)F | 103 ± 3 | -28 ± 3 |
| C#C[SiH]1CP1.CC1(F)NC1=N | 196 ± 3 | 2 ± 3 |

* * *

Reactions of C=C(Br)C(N)=O.ClC1(Br)C=CC1

| product | barrier (kJ/mol) | reaction energy (kJ/mol) |
|---|---|---|
| NC1=C(Br)C[C@H]2[C@H](C[C@@]2(Cl)Br)O1 | 117 ± 9 | -84 ± 4 |
| C=C(Br)[C@](N)(O)[C@@H]1C=C[C@@]1(Cl)Br | 220 ± 4 | 16 ± 4 |
| N/C(O)=C(\Br)C[C@H]1C=C[C@@]1(Cl)Br | 232 ± 4 | -13 ± 4 |

* * *

Reactions of C=CC(C=C)=C(CF)N=O

| product | barrier (kJ/mol) | reaction energy (kJ/mol) |
|---|---|---|
| C=C=C(C=C)/C(CF)=N\O | 107 ± 9 | -4 ± 9 |
| C=CC1=CCC1(CF)N=O | 182 ± 9 | 26 ± 9 |
| C=CC1=CCCC1(F)N=O | 286 ± 9 | -89 ± 9 |

* * *

Reactions of C/C=C1/OC=C=C(C)S1

| product | barrier (kJ/mol) | reaction energy (kJ/mol) |
|---|---|---|
| C#C/C(C)=[S+]\C([O-])=C/C | 116 ± 3 | 80 ± 9 |
| CC#CC=O.CC=C=S | 128 ± 3 | 40 ± 3 |
| C#C[C@]1(C)SC(=O)[C@H]1C | 143 ± 3 | -136 ± 3 |

* * *

Reactions of C=C(CC)[C@@H]1SC(=C)[C@H]1N

| product | barrier (kJ/mol) | reaction energy (kJ/mol) |
|---|---|---|
| CCC1=CC(N)C(=S)CC1 | 161 ± 3 | -85 ± 3 |
| C=C(C=N)S/C=C(/C)CC | 233 ± 3 | -6 ± 3 |
| C=C(CC)[C@@H]1S[C@@]2(C)N[C@@H]12 | 304 ± 3 | 51 ± 3 |